Calculated reactions, lowest barriers found (gas phase, no zero-point energy; products apart; closed-shell steps only; from a machine-learned potential)

**C=CC(OC)SCCN=S**

| product | reaction energy (eV) | barrier (eV) |
|---|---|---|
| C/C=C/OC.S=CCN=S | 0.93 ± 0.09 | 1.67 ± 0.09 |
| C/C=C/SCCN=S.C=O | 0.35 ± 0.09 | 2.04 ± 0.09 |
| C/C=C\SCCN=S.C=O | 0.34 ± 0.09 | 2.25 ± 0.09 |
| C=CC(OC)SC/C=N/S | -0.80 ± 0.09 | 2.30 ± 0.09 |
| C=CC(S)OC.C=CN=S | 0.76 ± 0.09 | 2.41 ± 0.09 |
| C=CC=S.COCCN=S | 0.84 ± 0.09 | 3.30 ± 0.09 |

**CC#CC(N)(C#N)CCC**

| product | reaction energy (eV) | barrier (eV) |
|---|---|---|
| CC#CC(=N)CCC.[C-]#[NH+] | 1.41 ± 0.03 | 2.08 ± 0.03 |
| C=C=C1C(=N)C1(N)CCC | 1.88 ± 0.03 | 2.98 ± 0.03 |
| C=CC.CC#CC(N)=C=N | 2.16 ± 0.03 | 3.01 ± 0.03 |
| C#CC.CCCC(=N)C#N | 0.81 ± 0.03 | 3.65 ± 0.03 |
| C/C=C1/NC1(C#N)CCC | 0.22 ± 0.03 | 4.04 ± 0.03 |
| CC#CC1(N)CCCC1=N | -0.14 ± 0.03 | 4.07 ± 0.03 |
| CC#CC(=N)C#N.CCC | 0.85 ± 0.03 | 4.73 ± 0.03 |

**CCC(N)(C=S)OC**

| product | reaction energy (eV) | barrier (eV) |
|---|---|---|
| CCC(=[NH2+])C([S-])OC | 0.51 ± 0.02 | 1.23 ± 0.02 |
| C=O.CC/C(N)=C/S | 0.32 ± 0.02 | 1.38 ± 0.02 |
| C=O.CC/C(N)=C\S | 0.45 ± 0.02 | 1.45 ± 0.03 |
| CCC(N)=C=S.CO | 1.01 ± 0.02 | 2.69 ± 0.02 |
| CCC([NH3+])([C-]=S)OC | 2.70 ± 0.09 | 2.81 ± 0.02 |

**CNC#CN1CBCC1N=S**

| product | reaction energy (eV) | barrier (eV) |
|---|---|---|
| CNC#CN1C=[BH-]CC1N=[SH+] | 0.65 ± 0.09 | 1.25 ± 0.09 |

**CC(N)(C#N)C1CCC1**

| product | reaction energy (eV) | barrier (eV) |
|---|---|---|
| CC(C#N)=C1CCC1.N | 0.58 ± 0.03 | 3.32 ± 0.03 |
| C1CCC1.CC(=N)C#N | 1.04 ± 0.03 | 4.75 ± 0.03 |
| CCC[C@H]1N[C@@]1(C)C#N | 0.27 ± 0.03 | 4.85 ± 0.09 |

**O=C1S[C@H]2ON=N[C@@H]12**

| product | reaction energy (eV) | barrier (eV) |
|---|---|---|
| N#[N+]/C=C\[O-].O=C=S | -1.06 ± 0.02 | 0.54 ± 0.03 |